Computed reactions and their energies (electronic energies, gas phase; reactants and products apart; closed-shell steps only)

Start: C=C(P)C1=CCCCN1

| product | reaction energy (kJ/mol) |
|---|---|
| C1=C(C2CP2)NCCC1 | -14 ± 3 |
| C/C(P)=C1\C=CCCN1 | -15 ± 3 |

Start: C=C(F)C(=C)SN=N

| product | reaction energy (kJ/mol) |
|---|---|
| C=C(F)C(=C)S.N#N | -237 ± 2 |
| C=C(F)C(=S)CN=N | -5 ± 2 |
| N=NSC1=C(F)CC1 | 32 ± 2 |
| FC1=C2CNN(C1)S2 | 204 ± 2 |
| FC12CN3NC[C-]1[S+]32 | 201 ± 2 |

Start: OCO[C@H]1S[C@H]1F

| product | reaction energy (kJ/mol) |
|---|---|
| OCOCC(F)=S | -24 ± 2 |
| C=O.O[C@H]1S[C@H]1F | 62 ± 2 |

Start: C=C(C)C(C)(F)C(=C)O

| product | reaction energy (kJ/mol) |
|---|---|
| C=C=O.CC(C)=C(C)F | 62 ± 3 |
| C=C(C)C(C)(F)C(C)=O | -51 ± 3 |
| C=C1OC(C)(C)C1(C)F | 14 ± 3 |
| C=C1OC[C@H](C)[C@@]1(C)F | -38 ± 3 |
| C=C1CC[C@H](O)[C@]1(C)F | -56 ± 3 |
| C#CO.CC(C)=C(C)F | 203 ± 3 |
| C#CC(C)(F)C(=C)C.O | 138 ± 3 |
| C=C(C)C(C)F.C=C=O | 72 ± 3 |

Start: C/N=C(/CN)C(=O)C(=S)OC

| product | reaction energy (kJ/mol) |
|---|---|
| C/N=C1/CNC1(O)C(=S)OC | 32 ± 3 |
| C=N.CN=C=C(O)C(=S)OC | 151 ± 3 |
| C/N=C(/C=N)C(=O)C(S)OC | 43 ± 3 |
| C=N[C@]1(CN)O[C@H]1C(=S)OC | 96 ± 3 |
| C/N=C1/CNSC(OC)=C1O | 39 ± 3 |

Start: C[C@H]1NC[C@@](O)(Cl)O1

| product | reaction energy (kJ/mol) |
|---|---|
| CC1NCC(=O)O1.Cl | -7 ± 2 |
| CC(O)NCC(=O)Cl | 2 ± 2 |
| C[C@H]1N[C@@H](Cl)[C@@H](O)O1 | 27 ± 2 |

Start: CON(COCO)C1CC1

| product | reaction energy (kJ/mol) |
|---|---|
| C=O.CON(CO)C1CC1 | 54 ± 3 |
| CO.OCO/C=N/C1CC1 | -121 ± 3 |
| C=O.CC/C=N/COCO | -151 ± 3 |

Start: CC(N)/C(=C/Cl)CS

| product | reaction energy (kJ/mol) |
|---|---|
| C[C@H](N)[C@]1(CCl)CS1 | -25 ± 2 |
| C[C@H](N)[C@@]1(CCl)CS1 | -15 ± 2 |
| C=C([C@@H](C)N)[C@H](S)Cl | 11 ± 2 |
| CC=N.SC/C=C\Cl | 86 ± 2 |

Start: C=C/N=C(/C)Cl.NCC1(N)CC1

| product | reaction energy (kJ/mol) |
|---|---|
| C/C(Cl)=N/[C@H]1CC[C@@](N)(CN)C1 | -187 ± 4 |

Start: C/C=C(\O)COC(C)=C=O

| product | reaction energy (kJ/mol) |
|---|---|
| C=C(O)C(C)C(=O)C(C)=O | -149 ± 2 |
| C[C@H]1C(=O)CO[C@H](C)C1=O | -184 ± 2 |
| C/C=C(\O)C=O.CC#CO | 76 ± 2 |
| CCC1(O)COC(=C=O)C1 | -54 ± 2 |
| CC=C=COC(C)=C=O.O | 122 ± 2 |

Start: COCSCN.NC(N)=C(F)Cl

| product | reaction energy (kJ/mol) |
|---|---|
| COCC(F)(Cl)C(=N)N.NCS | -61 ± 4 |

Start: C=C(N)S.NCC(Cl)C=O

| product | reaction energy (kJ/mol) |
|---|---|
| NC[C@H](Cl)[C@H](O)CC(N)=S | -159 ± 3 |
| N=C(S)C[C@H](O)[C@H](Cl)CN | -98 ± 3 |
| C=C(N)S[C@H](O)[C@@H](Cl)CN | -69 ± 3 |
| NCC(Cl)COCC(N)=S | -98 ± 3 |
| N=C(S)COCC(Cl)CN | -39 ± 3 |
| NC/C(Cl)=C\OCC(N)S | -1 ± 3 |